Computed reactions, easiest found (gas phase, no zero-point energy; products apart; ±0.7 kcal/mol)

# C=CC(N)O/C=C/C(C)C

| product | barrier (kcal/mol) | reaction energy (kcal/mol) |
|---|---|---|
| C=CC=N.CC(C)CC=O | 34.4 | +3.4 |
| C/C=C/N.CC(C)C=C=O | 43.9 | +6.3 |
| C=C[C]N.CC(C)/C=C/O | 49.6 | +46.9 |